Computed reactions, easiest found (electronic energies, gas phase; relative to separate molecules; ±2 kJ/mol)

**CC(=O)ONC(N)=S**
→ CC(=O)O/N=C(\N)S: barrier 143 kJ/mol; ΔE 31 kJ/mol  ([1,3] hydrogen shift)
→ CC(=O)ONC(=N)S: barrier 188 kJ/mol; ΔE 56 kJ/mol  ([1,3] hydrogen shift)
→ CC(=O)O/N=C(/[NH3+])[S-]: barrier 195 kJ/mol; ΔE 108 kJ/mol  ([1,3] hydrogen shift)
→ CC(=O)OSC(=N)N: barrier 195 kJ/mol; ΔE -58 kJ/mol  ([3,3] sigmatropic shift)
→ CC(=O)O[NH2+]C(=N)[S-]: barrier 210 kJ/mol; ΔE 119 kJ/mol  ([1,3] hydrogen shift)
→ CC1(O)ONC(=N)S1: barrier 215 kJ/mol; ΔE 75 kJ/mol
→ C=C1ONC(N)(S)O1: barrier 263 kJ/mol; ΔE 147 kJ/mol
→ C/C(O)=[N+](\[O-])C(N)=S: barrier 407 kJ/mol; ΔE 60 kJ/mol
**CS[Si](C)(O)P.NC1=CCC1P**
→ CS[Si@@](C)(P)O[C@@]1(N)CC[C@@H]1P: barrier 94 kJ/mol; ΔE -69 kJ/mol  (addition)
→ CS[Si@@](C)(O)P[C@]1(N)CC[C@H]1P: barrier 124 kJ/mol; ΔE -92 kJ/mol  (addition)